Calculated reactions, lowest barriers found (gas phase, electronic energies; products apart; ±0.6 kcal/mol)

Reactant: C[SiH2]C(C)(F)CC=O
Product: C[C@@H](CC=O)[Si@H](C)F
Barrier: 43 kcal/mol
Reaction energy: -56 kcal/mol

Reactant: C[SiH2]C(C)(F)CC=O
Product: CC(C)(CC=O)[SiH2]F
Barrier: 45 kcal/mol
Reaction energy: -44 kcal/mol

Reactant: C[SiH2]C(C)(F)CC=O
Product: C[SiH2]/C(C)=C/C=O.F
Barrier: 51 kcal/mol
Reaction energy: +9 kcal/mol

Reactant: C[SiH2]C(C)(F)CC=O
Product: C=C(CC=O)[SiH2]C.F
Barrier: 55 kcal/mol
Reaction energy: +11 kcal/mol

Reactant: C[SiH2]C(C)(F)CC=O
Product: C=C(F)[SiH2]C.C=CO
Barrier: 59 kcal/mol
Reaction energy: +31 kcal/mol

Reactant: C[SiH2]C(C)(F)CC=O
Product: C[SiH2]C(C)(F)/C=C/O
Barrier: 68 kcal/mol
Reaction energy: +7 kcal/mol

Reactant: C[SiH2]C(C)(F)CC=O
Product: C[SiH2]C(C)(F)/C=C\O
Barrier: 70 kcal/mol
Reaction energy: +5 kcal/mol